Easiest reactions found, calculated (gas phase, electronic energies; reactants and products apart; closed-shell steps only; from a machine-learned potential)

**CC/C=C(\C=N)C=O**
* C#N.CCC=C=CO, reaction energy 1.57 ± 0.02 eV, activation energy 2.36 ± 0.03 eV
* N=C/C(=C/O)C1CC1, reaction energy 0.69 ± 0.02 eV, activation energy 2.47 ± 0.02 eV
* CCC=C=CN.[C-]#[O+], reaction energy 0.90 ± 0.02 eV, activation energy 2.75 ± 0.02 eV
* N/C=C(/C=O)C1CC1, reaction energy 0.16 ± 0.02 eV, activation energy 3.15 ± 0.09 eV
* CC/C=C1\C=NC1O, reaction energy 0.91 ± 0.02 eV, activation energy 3.71 ± 0.03 eV

**C/C(=N/O)C(C)N(C)O**
* C=NC(C)/C(C)=N\O.O, reaction energy -0.97 ± 0.03 eV, activation energy 2.55 ± 0.03 eV
* C/N=C(C)/C(C)=N\O.O, reaction energy -1.10 ± 0.03 eV, activation energy 2.70 ± 0.03 eV
* C=C/C(C)=N\O.CNO, reaction energy 0.87 ± 0.03 eV, activation energy 2.94 ± 0.03 eV

**C=C1COC1C.O=CPF**
* C[C@@H]1OC[C@@H]1CP(F)C=O, reaction energy -1.42 ± 0.03 eV, activation energy 0.99 ± 0.03 eV
* C[C@@H]1OC[C@H]1CP(F)C=O, reaction energy -1.46 ± 0.03 eV, activation energy 1.00 ± 0.03 eV
* C[C@@H]1OC[C@]1(C)P(F)C=O, reaction energy -1.45 ± 0.03 eV, activation energy 1.08 ± 0.03 eV
* C[C@@H]1OC[C@@H]1CO/C=P/F, reaction energy -0.76 ± 0.03 eV, activation energy 1.19 ± 0.03 eV
* CC1OC=C1COCPF, reaction energy -0.33 ± 0.03 eV, activation energy 1.58 ± 0.03 eV
* C[C@@H]1OC[C@@H]1CC(=O)PF, reaction energy -1.47 ± 0.03 eV, activation energy 1.74 ± 0.03 eV

**CC/N=C(/N)CSC**
* CCNC(=N)CSC, reaction energy -0.13 ± 0.02 eV, activation energy 2.05 ± 0.02 eV

**CO/N=C(\F)[C@@H]1[C@H](C)CN1C**
* C=NCC(C)/C=C(/F)NOC, reaction energy 0.12 ± 0.03 eV, activation energy 2.23 ± 0.03 eV
* C=CCN(C)/C=C(/F)NOC, reaction energy 0.66 ± 0.03 eV, activation energy 2.45 ± 0.03 eV
* C/C=C/N(C)/C=C(/F)NOC, reaction energy 0.38 ± 0.03 eV, activation energy 2.88 ± 0.09 eV
* CON=C=C1C(C)CN1C.F, reaction energy 1.25 ± 0.03 eV, activation energy 3.40 ± 0.03 eV

**C=C=NC(C)(O)OC**
* CC#N.COC(C)=O, reaction energy -1.36 ± 0.02 eV, activation energy 0.77 ± 0.02 eV
* C=C(O)OC.CC#N, reaction energy -0.23 ± 0.02 eV, activation energy 1.54 ± 0.02 eV
* C=C=N.COC(C)=O, reaction energy -0.15 ± 0.02 eV, activation energy 1.74 ± 0.02 eV
* C=C=NC(C)=O.CO, reaction energy 0.38 ± 0.02 eV, activation energy 1.85 ± 0.02 eV
* C=C/N=C(/C)O.C=O, reaction energy 0.05 ± 0.02 eV, activation energy 1.86 ± 0.02 eV